Isomers, calculated energies in kcal/mol (electronic energies, gas phase; best shapes found; machine-learned potential, ±0.6 kcal/mol)

NC(=O)CC(=O)[C@H]1CC=C[C@H]1O < C=CC/C(O)=C/C(=O)CC(N)=O < C=CCC(=O)/C=C(\O)CC(N)=O
0.0, 0.5, 1.7

---

CC(P)OB1CC=CC1 < PCCOB1CC=CC1 < C1CC2C[BH-]1[O+]1CC1P2 < P=CC[OH+][BH-]1CC=CC1 < PC1C[O+]1[BH-]1CC=CC1
0.0, 0.8, 50.4, 54.3, 67.1